Lowest calculated barriers found (gas phase, no zero-point energy; reactants and products apart; closed-shell steps only; from a machine-learned potential)

{
  "reactant": "CNC(C=O)OO",
  "reactions_kcal_mol": [
    {
      "product": "CNC=O.O.[C-]#[O+]",
      "reaction_energy": -70,
      "barrier": 41,
      "error": 2
    },
    {
      "product": "C/N=C\\C=O.OO",
      "reaction_energy": 24,
      "barrier": 52,
      "error": 1
    },
    {
      "product": "CN1[C@@H](O)[C@H]1OO",
      "reaction_energy": 19,
      "barrier": 64,
      "error": 1
    }
  ]
}
{
  "reactant": "CP(C)N.CP1CCC=N1",
  "reactions_kcal_mol": [
    {
      "product": "CCP(C)/N=C\\CP(C)N",
      "reaction_energy": -5,
      "barrier": 95,
      "error": 1
    }
  ]
}
{
  "reactant": "C=C1CCO[C@H]1[C@@H](C)P",
  "reactions_kcal_mol": [
    {
      "product": "C=C(/C=C/C)CCOP",
      "reaction_energy": 0,
      "barrier": 61,
      "error": 1
    },
    {
      "product": "C=C(/C=C(\\C)P)CCO",
      "reaction_energy": 8,
      "barrier": 70,
      "error": 1
    },
    {
      "product": "C/C(=C\\C(C)P)CC=O",
      "reaction_energy": -2,
      "barrier": 75,
      "error": 1
    },
    {
      "product": "C/C(=C/C(C)P)CC=O",
      "reaction_energy": -2,
      "barrier": 78,
      "error": 1
    },
    {
      "product": "C[C@H]1PC[C@@H]2CCO[C@H]21",
      "reaction_energy": -15,
      "barrier": 87,
      "error": 1
    },
    {
      "product": "C.C=C1CCOC1C=P",
      "reaction_energy": 21,
      "barrier": 89,
      "error": 2,
      "type": "loss of methane"
    },
    {
      "product": "C=CCCO/C=C(/C)P",
      "reaction_energy": 16,
      "barrier": 110,
      "error": 1
    }
  ]
}